Computed reactions and barriers (gas phase, electronic energies; machine-learned potential, ±0.5 kcal/mol)

C[C@@:1]12[O:2][C@@H:3]1[C:4]2=C=O>>C[C:1]([CH:3]=[O:2])=[C:4]=C=O
broken C1–O2, C3–C4
energy change -57 kcal/mol; Ea = 5 kcal/mol

C[C@@:1]12[O:2][C@@H:3]1[C:4]2=C=O>>C[C:1](=[O:2])[CH:3]=[C:4]=C=O
broken C1–C4, O2–C3
energy change -57 kcal/mol; Ea = 5 kcal/mol